Lowest calculated barriers found (gas phase, electronic energies; reactants and products apart; closed-shell steps only; from a machine-learned potential)

reaction, barrier, reaction energy (eV)
C#CCCC(=O)/N=C\CC>>C#CCC/C(O)=N/C=C/C  1.46 ± 0.03  +0.26 ± 0.03
C#CCCC(=O)/N=C\CC>>CCC1C=C=CCC(=O)N1  2.07 ± 0.03  -0.19 ± 0.03
C#CCCC(=O)/N=C\CC>>C#CC=C.CCCN=C=O  2.20 ± 0.03  +0.56 ± 0.03
C#CCCC(=O)/N=C\CC>>C#CCCC1=NCC(C)O1  2.63 ± 0.03  -0.24 ± 0.03
C#CCCC(=O)/N=C\CC>>CCC1C=C2CCC(=N1)O2  2.86 ± 0.03  +1.32 ± 0.03
C#CCCC(=O)/N=C\CC>>C#CCC/C(=N/C=C)OC  3.49 ± 0.03  +0.93 ± 0.03
C#CCCC(=O)/N=C\CC>>C=C1CC1C(=O)/N=C\CC  3.91 ± 0.03  +0.15 ± 0.03
C#CCCC(=O)/N=C\CC>>CC/C=N\C1=CCC=CO1  4.04 ± 0.03  -0.41 ± 0.03
C1=C2CC2NO1.CSOCON>>CSOCO[C@H]1ON[C@@H]2C[C@]12N  2.58 ± 0.09  -4.14 ± 0.04
C=NC(ON)OCO>>C/N=C/ON.O=CO  1.64 ± 0.02  -0.62 ± 0.02
C=NC(ON)OCO>>C=NC(O)ON.C=O  2.18 ± 0.02  +0.60 ± 0.02